Loss of carbon dioxide, calculated barrier and reaction energy (gas phase, no zero-point energy; products apart; closed-shell steps only)

barrier, reaction energy in eV
CC(=O)O/C=C/C(=O)O>>C=COC(C)=O.O=C=O  2.97 ± 0.02  -0.12 ± 0.02
O=C(O)/C=C\Cl>>C=CCl.O=C=O  3.03 ± 0.02  -0.28 ± 0.02
O=C1OO[C@]2(Br)[C@H]1N2O>>O=C(Br)/C=N\O.O=C=O  0.93 ± 0.03  -4.47 ± 0.03
O=C(O)/C=C\O>>C=CO.O=C=O  3.33 ± 0.01  0.27 ± 0.01
O=C(O)/C=C\CF>>C=CCF.O=C=O  3.19 ± 0.02  -0.13 ± 0.02
C=C(C)/C=C\C(=O)O>>C=CC(=C)C.O=C=O  2.89 ± 0.01  -0.35 ± 0.01